Calculated reactions (gas phase, electronic energies; machine-learned potential, ±0.6 kcal/mol)

From CC[C@@H](CF)[C@](C)(O)S

| product | barrier (kcal/mol) | kind |
|---|---|---|
| CCC(CF)C(C)=S.O | 42.0 | loss of water |
| CCC(CF)C(C)=O.S | 44.6 | loss of hydrogen sulfide |
| CC/C(CF)=C(\C)O.S | 53.8 | loss of hydrogen sulfide |
| C=C(S)C(CC)CF.O | 68.9 | loss of water |
| CC(O)=S.CCCCF | 72.6 |  |
| CCC(CF)[C-](C)[SH+]O | 76.5 | [1,2] shift of a group |

From NC(O)C(N)(F)F

| product | barrier (kcal/mol) | kind |
|---|---|---|
| N.NC(F)(F)C=O | 39.3 | loss of ammonia |
| F.N=C(F)C(N)O | 50.8 | loss of hydrogen fluoride |
| F.N/C(O)=C(/N)F | 58.1 | loss of hydrogen fluoride |
| N=CC(N)(F)F.O | 61.7 | loss of water |

From C/C(C#N)=N\C(=O)[SiH3]

| product | barrier (kcal/mol) | kind |
|---|---|---|
| C=C(C#N)/N=C(\O)[SiH3] | 30.6 | [1,5] hydrogen shift |

From CN(O)C(=O)C(=O)C(C)(O)Cl

| product | barrier (kcal/mol) | kind |
|---|---|---|
| CC(=O)C(=O)C(=O)N(C)O.Cl | 33.4 | loss of hydrogen chloride |
| CN(O)[C@@]1(O)O[C@@](C)(Cl)C1=O | 43.9 |  |
| CC(=O)Cl.CN(O)[C]O.[C-]#[O+] | 59.8 |  |
| C=NC(=O)C(=O)C(C)(O)Cl.O | 74.9 | loss of water |
| CC(O)Cl.CN1OC(=O)C1=O | 77.7 |  |